Easiest reactions found, calculated (electronic energies, gas phase; reactants and products apart; closed-shell steps only; machine-learned potential)

reactant: C=CN1C(S)=NCC1P
product: C/C=[N+]1\C([S-])=NCC1P
reaction energy: 55 ± 3 kJ/mol
barrier: 107 ± 3 kJ/mol

reactant: C=CN1C(S)=NCC1P
product: C=CN1C(=S)NCC1P
reaction energy: -65 ± 3 kJ/mol
barrier: 117 ± 3 kJ/mol

reactant: C=CN1C(S)=NCC1P
product: C/C=N\C(S)=N/CC=P
reaction energy: 61 ± 3 kJ/mol
barrier: 195 ± 3 kJ/mol

reactant: C=CN1C(S)=NCC1P
product: C=Cn1ccnc1S.P
reaction energy: 24 ± 3 kJ/mol
barrier: 232 ± 3 kJ/mol

reactant: C=CN1C(S)=NCC1P
product: C[C@@H]1N2[C@@H](P)C=N[C@]12S
reaction energy: 68 ± 3 kJ/mol
barrier: 264 ± 3 kJ/mol

reactant: C=CN1C(S)=NCC1P
product: C=C.PC1C=NC(S)=N1
reaction energy: 69 ± 3 kJ/mol
barrier: 303 ± 3 kJ/mol

* * *

reactant: COC/C(C)=C/C(C)O
product: C=C(C)CC(C)O.C=O
reaction energy: 34 ± 2 kJ/mol
barrier: 207 ± 2 kJ/mol

reactant: COC/C(C)=C/C(C)O
product: C=C(/C=C\C)COC.O
reaction energy: 63 ± 2 kJ/mol
barrier: 285 ± 2 kJ/mol

reactant: COC/C(C)=C/C(C)O
product: C=C/C=C(\C)COC.O
reaction energy: 44 ± 2 kJ/mol
barrier: 295 ± 2 kJ/mol

reactant: COC/C(C)=C/C(C)O
product: CC=C=C(C)COC.O
reaction energy: 98 ± 2 kJ/mol
barrier: 332 ± 2 kJ/mol

reactant: COC/C(C)=C/C(C)O
product: C.COC/C(C)=C/C=O
reaction energy: 38 ± 2 kJ/mol
barrier: 378 ± 2 kJ/mol

* * *

reactant: C/C=C/[C@@H]1CC[C@H]1C
product: C=CCC/C=C/CC
reaction energy: 1 ± 1 kJ/mol
barrier: 237 ± 1 kJ/mol

* * *

reactant: C=CC(C)(C)CC
product: C=C.CC=C(C)C
reaction energy: 99 ± 1 kJ/mol
barrier: 247 ± 1 kJ/mol

reactant: C=CC(C)(C)CC
product: CC1CCC1(C)C
reaction energy: 6 ± 1 kJ/mol
barrier: 301 ± 8 kJ/mol

reactant: C=CC(C)(C)CC
product: C[C@@H]1[C@@H](C)C1(C)C
reaction energy: 19 ± 1 kJ/mol
barrier: 341 ± 8 kJ/mol

reactant: C=CC(C)(C)CC
product: CC[C@@]1(C)C[C@@H]1C
reaction energy: 22 ± 1 kJ/mol
barrier: 351 ± 8 kJ/mol

reactant: C=CC(C)(C)CC
product: C=C.C=C(C)CC
reaction energy: 103 ± 1 kJ/mol
barrier: 419 ± 9 kJ/mol

reactant: C=CC(C)(C)CC
product: CC1(C)CCCC1
reaction energy: -66 ± 1 kJ/mol
barrier: 435 ± 1 kJ/mol

* * *

reactant: C=C(C)OC(CON)SC
product: CCC(C)=O.NOCC=S
reaction energy: 15 ± 3 kJ/mol
barrier: 348 ± 3 kJ/mol

reactant: C=C(C)OC(CON)SC
product: C#CC.CSC(O)CON
reaction energy: 127 ± 3 kJ/mol
barrier: 353 ± 3 kJ/mol

* * *

reactant: C#CSSNC.CS/C=C\F
product: C#CSSN(C)C(F)CSC
reaction energy: -109 ± 3 kJ/mol
barrier: 211 ± 3 kJ/mol

* * *

reactant: COC(=S)C=O.NCCN=C=O
product: COC(S)(C=O)C(=O)/N=C\CN
reaction energy: 30 ± 4 kJ/mol
barrier: 191 ± 4 kJ/mol

* * *

reactant: O=C1NCN2CC12
product: OC1=NCN2CC12
reaction energy: 43 ± 2 kJ/mol
barrier: 220 ± 2 kJ/mol

reactant: O=C1NCN2CC12
product: C=NCC1OC1=N
reaction energy: 156 ± 2 kJ/mol
barrier: 293 ± 2 kJ/mol

reactant: O=C1NCN2CC12
product: OC1=C2CN2CN1
reaction energy: 243 ± 2 kJ/mol
barrier: 338 ± 2 kJ/mol

reactant: O=C1NCN2CC12
product: N=CN1CC1C=O
reaction energy: 100 ± 2 kJ/mol
barrier: 378 ± 2 kJ/mol

reactant: O=C1NCN2CC12
product: OC1=CCN=CN1
reaction energy: -13 ± 2 kJ/mol
barrier: 399 ± 2 kJ/mol

reactant: O=C1NCN2CC12
product: [O-]C1=NC[NH+]2CC12
reaction energy: 152 ± 2 kJ/mol
barrier: 407 ± 2 kJ/mol

reactant: O=C1NCN2CC12
product: O[C@]12NCN3[C@H]1[C@@H]32
reaction energy: 231 ± 2 kJ/mol
barrier: 414 ± 2 kJ/mol

reactant: O=C1NCN2CC12
product: O=C=NCN1CC1
reaction energy: 51 ± 2 kJ/mol
barrier: 422 ± 2 kJ/mol

* * *

reactant: CCC(C)(C)C(F)(F)F
product: CCC1(C)CC1(F)F.F
reaction energy: 161 ± 3 kJ/mol
barrier: 417 ± 3 kJ/mol

reactant: CCC(C)(C)C(F)(F)F
product: CC1C(C)(C)C1(F)F.F
reaction energy: 156 ± 3 kJ/mol
barrier: 422 ± 3 kJ/mol

reactant: CCC(C)(C)C(F)(F)F
product: C=C(C)C(F)(F)F.CC
reaction energy: 107 ± 3 kJ/mol
barrier: 488 ± 3 kJ/mol

reactant: CCC(C)(C)C(F)(F)F
product: CCC(C)=C(F)F.CF
reaction energy: 189 ± 3 kJ/mol
barrier: 503 ± 3 kJ/mol

reactant: CCC(C)(C)C(F)(F)F
product: CC(C)C(C)C(F)(F)F
reaction energy: 6 ± 3 kJ/mol
barrier: 526 ± 3 kJ/mol

reactant: CCC(C)(C)C(F)(F)F
product: C=CC(C)(C)C(F)(F)F.[H][H]
reaction energy: 157 ± 3 kJ/mol
barrier: 530 ± 3 kJ/mol

* * *

reactant: C=CCC(C)(C)CC
product: C=CC.CC=C(C)C
reaction energy: 88 ± 1 kJ/mol
barrier: 248 ± 1 kJ/mol

reactant: C=CCC(C)(C)CC
product: C=C(C)CC.C=CC
reaction energy: 92 ± 1 kJ/mol
barrier: 251 ± 1 kJ/mol

reactant: C=CCC(C)(C)CC
product: CCC(C)(C)C1CC1
reaction energy: 27 ± 1 kJ/mol
barrier: 326 ± 9 kJ/mol

reactant: C=CCC(C)(C)CC
product: CC1CCC(C)(C)C1
reaction energy: -72 ± 1 kJ/mol
barrier: 389 ± 1 kJ/mol

reactant: C=CCC(C)(C)CC
product: CC[C@]1(C)C[C@H](C)C1
reaction energy: 5 ± 1 kJ/mol
barrier: 413 ± 1 kJ/mol

reactant: C=CCC(C)(C)CC
product: CC1CCCC1(C)C
reaction energy: -72 ± 1 kJ/mol
barrier: 438 ± 2 kJ/mol

reactant: C=CCC(C)(C)CC
product: C#C.CCC(C)(C)C
reaction energy: 156 ± 1 kJ/mol
barrier: 497 ± 1 kJ/mol

* * *

reactant: C#C/C(C)=N\OCC
product: CCO/C=C1N=C\1C
reaction energy: -25 ± 2 kJ/mol
barrier: 213 ± 2 kJ/mol

reactant: C#C/C(C)=N\OCC
product: C#CC(C)N=O.C=C
reaction energy: 163 ± 2 kJ/mol
barrier: 272 ± 2 kJ/mol

reactant: C#C/C(C)=N\OCC
product: C#CC(=C)NOCC
reaction energy: 58 ± 2 kJ/mol
barrier: 287 ± 2 kJ/mol

reactant: C#C/C(C)=N\OCC
product: C=C1C(C)=NOC1C
reaction energy: -159 ± 2 kJ/mol
barrier: 319 ± 9 kJ/mol

reactant: C#C/C(C)=N\OCC
product: C#CC1(C)CCON1
reaction energy: 0 ± 2 kJ/mol
barrier: 332 ± 9 kJ/mol

* * *

reactant: CCC(C)(C)c1ccc(N)cc1
product: CCC(C)(C)C1=CCC(=N)C=C1
reaction energy: 110 ± 4 kJ/mol
barrier: 338 ± 4 kJ/mol

reactant: CCC(C)(C)c1ccc(N)cc1
product: CCC(C)(C)C1=C[C@@H]2N[C@@H]2C=C1
reaction energy: 180 ± 4 kJ/mol
barrier: 373 ± 9 kJ/mol